Computed reactions and their energies (gas phase, electronic energies; relative to separate molecules; products apart, ions in contact; closed-shell steps only)

Start: C=C=C(N)N=N.N=C1CNN1S
- C=CC(N)=[N+]=N.N=C1CNN1[S-]: energy change -61 ± 9 kJ/mol  (hydrogen transfer between molecules)
Start: CC#C[C@@H](F)[C@@](C)(F)CCC
- C=C(CCC)C(F)C#CC.F: energy change 73 ± 3 kJ/mol  (loss of hydrogen fluoride)
- CC#C/C(F)=C(\C)CCC.F: energy change 46 ± 3 kJ/mol  (loss of hydrogen fluoride)
- CC#CC(F)/C(C)=C/CC.F: energy change 66 ± 3 kJ/mol  (loss of hydrogen fluoride)
- C=C(F)CCC.CC=C=CF: energy change 131 ± 3 kJ/mol
- CC/C=C(/C)F.CC=C=CF: energy change 124 ± 3 kJ/mol
- CC/C=C(\C)F.CC=C=CF: energy change 128 ± 3 kJ/mol
- C=C.CC#CC(F)C(C)(C)F: energy change 104 ± 3 kJ/mol  (loss of ethylene)
Start: C=CCC1(C)C/C1=N\C
- C=CCC(=C)C(=C)NC: energy change -68 ± 3 kJ/mol
- C=CC/C(C)=C(\C)N=C: energy change -76 ± 3 kJ/mol
- C=CCC(=C)/C(C)=N/C: energy change -82 ± 3 kJ/mol
- CN1CCCC2(C)C=C12: energy change 40 ± 3 kJ/mol
- C=C1C/C1=N\C.C=CC: energy change 147 ± 3 kJ/mol  (loss of propene)
- CC1=C2CCC(C1)N2C: energy change 55 ± 3 kJ/mol
Start: CC/C=C(/CCC)C(C)=O
- CCC1CCC/C1=C(\C)O: energy change -21 ± 2 kJ/mol
Start: B/C=C(/Br)NO.S/C=C1\NP1
- ON/C(Br)=C\B[C@@H](S)[C@@H]1NP1: energy change -166 ± 3 kJ/mol  (addition)
- ONC1(Br)C[BH2-][SH+]C1C1=NP1: energy change -163 ± 3 kJ/mol
- O/N=C(\Br)C1[BH2-][SH+]CC12NP2: energy change -232 ± 3 kJ/mol
Start: FC/[O+]=C/Cl
- C=[O+]C(F)Cl: energy change 43 ± 1 kJ/mol  ([1,3] shift of a group)
- CF.[O+]#CCl: energy change 46 ± 1 kJ/mol  (loss of fluoromethane)
- F/C=[O+]/CCl: energy change 7 ± 1 kJ/mol  ([1,3] hydrogen shift)
- Cl.[C-]#[O+].[CH2+]F: energy change 154 ± 2 kJ/mol
Start: CC#CC(C)CBr
- Br.C=C(C)C#CC: energy change 73 ± 2 kJ/mol  (loss of hydrogen bromide)
- CC#CCC(C)Br: energy change -7 ± 2 kJ/mol
- C/C=C1/CC1CBr: energy change 29 ± 2 kJ/mol
Start: C=C1C(SC)N1C
- C=NC(=C)CSC: energy change -98 ± 2 kJ/mol
- [CH2-][N+]1=C(C)C1SC: energy change 121 ± 2 kJ/mol  ([1,4] hydrogen shift)
- C=C(C=S)N(C)C: energy change -81 ± 2 kJ/mol
- C=CC(N=C)SC: energy change -82 ± 2 kJ/mol
- C=C/C(=N\C)SC: energy change -118 ± 2 kJ/mol